Isomers by computed energy, kcal/mol (gas phase, no zero-point energy; best shapes found; from a machine-learned potential, ±0.6 kcal/mol)

C/C=C(\C#N)COC=O  0.0
C/C=C(/C#N)COC=O  1.9
C=C1C(OC=O)=NC1C  25.5
C=C=C(/N=C/C)OC=O  39.0
CC1=NC(OC=O)=C1C  55.5

---

C=C1C=CC(CF)=C1C  0.0
C=C1CC=C(CF)C1=C  3.5
FCC1=CCC2=C1CC2  27.3
C=C/C(CF)=C1/CC1=C  49.1

---

C=CC(=O)CC(O)C(C)=N  0.0
C=C=C1C[C@H](O)[C@](C)(N)O1  17.3
C=C=C(O)CC(O)C(C)=N  26.8
C=C=C(C)OC(C)(N)C=O  31.1

---

C=C/C=[O+]/C(F)(F)F  0.0
C=CC(F)[O+]=C(F)F  22.4
[CH2+]CC(=O)C(F)(F)F  32.9